Calculated reactions, lowest barriers found (gas phase, electronic energies; products apart; closed-shell steps only)

From C=C1O[C@@H]2SSC(=O)[C@H]12

| product | barrier (kcal/mol) | reaction energy (kcal/mol) |
|---|---|---|
| C=C=O.O=c1ccss1 | 41 ± 2 | -4 ± 1 |
| C#COC1C=C(O)SS1 | 73 ± 1 | 41 ± 1 |
| C=C1OC2SSC(O)=C12 | 73 ± 1 | 29 ± 1 |
| C=C1OC(SS)C1=C=O | 77 ± 1 | 28 ± 1 |
| C=CC1C(=O)SSC1=O | 102 ± 1 | -20 ± 1 |

* * *

From CCC(C)(O)CC(C)(C)C

| product | barrier (kcal/mol) | reaction energy (kcal/mol) |
|---|---|---|
| CC(C)(C)C.CCC(C)=O | 82 ± 1 | 3 ± 1 |
| CC.CC(=O)CC(C)(C)C | 85 ± 1 | 5 ± 1 |
| CC(C)(C)CC(C)(C)CO | 103 ± 1 | 4 ± 1 |
| C=C(O)CC(C)(C)C.CC | 108 ± 1 | 16 ± 1 |
| CCC(O)CCC(C)(C)C | 126 ± 2 | -1 ± 1 |

* * *

From C#C/C=C\C(F)S

| product | barrier (kcal/mol) | reaction energy (kcal/mol) |
|---|---|---|
| C=C=C[C@@H]1S[C@H]1F | 40 ± 1 | -1 ± 1 |
| C#C/C=C\C=S.F | 45 ± 1 | 6 ± 1 |
| F/C=C/C=C=CS | 48 ± 1 | -1 ± 1 |
| C=C1C=CC(F)S1 | 60 ± 1 | -37 ± 1 |
| FC=C=C/C=C/S | 61 ± 1 | 1 ± 1 |
| FC1CC=C=CS1 | 63 ± 1 | 3 ± 1 |

* * *

From C[C@@H](Br)[C@@H]1SC1=C=O

| product | barrier (kcal/mol) | reaction energy (kcal/mol) |
|---|---|---|
| CC(Br)/C=C1/SC1=O | 23 ± 2 | -8 ± 1 |
| CC(Br)C(S)=C=C=O | 52 ± 2 | -2 ± 1 |
| C[C@@H]1C(=C=O)S[C@H]1Br | 52 ± 1 | -5 ± 1 |